Calculated reactions, lowest barriers found (electronic energies, gas phase; reactants and products apart; closed-shell steps only)

C[SiH2]C(C)(Br)SC

| product | barrier (eV) | reaction energy (eV) | kind |
|---|---|---|---|
| CS[C@H](C)[Si@@H](C)Br | 1.38 ± 0.02 | -1.56 ± 0.02 |  |
| CSC(C)(C)[SiH2]Br | 1.41 ± 0.02 | -1.09 ± 0.02 |  |
| Br.C=C([SiH2]C)SC | 1.59 ± 0.02 | 0.90 ± 0.02 | loss of hydrogen bromide |
| CS[Si@H](C)[C@@H](C)Br | 2.82 ± 0.02 | -1.01 ± 0.02 |  |
| C=C(Br)[SiH2]C.CS | 2.97 ± 0.09 | 1.06 ± 0.02 | loss of methanethiol |
| CBr.C[SiH2]C(C)=S | 3.42 ± 0.03 | 0.95 ± 0.02 | loss of bromomethane |

C=CCC1CS1.C=P(C)(C)C

| product | barrier (eV) | reaction energy (eV) | kind |
|---|---|---|---|
| C=CCC1CCP(C)(C)(C)S1 | 1.76 ± 0.04 | -1.64 ± 0.03 |  |
| C=CCC(S)CCP(=C)(C)C | 3.10 ± 0.03 | -0.82 ± 0.03 |  |

C=CC=C.NCC1CS1

| product | barrier (eV) | reaction energy (eV) | kind |
|---|---|---|---|
| C=CCCNCC1CS1 | 2.24 ± 0.03 | -0.59 ± 0.03 | addition |
| C=C[C@H](C)NC[C@H]1CS1 | 2.47 ± 0.03 | -0.70 ± 0.03 | addition |
| C=CCCC1(CN)CS1 | 3.72 ± 0.03 | -0.95 ± 0.03 | addition |

C#CC(C)(CC)/C(=C/C)CC

| product | barrier (eV) | reaction energy (eV) | kind |
|---|---|---|---|
| C=C.C=C=C(C)/C(=C/C)CC | 2.71 ± 0.02 | 0.86 ± 0.02 | loss of ethylene |

BC(F)(C#C)C#C/N=C(\C)F

| product | barrier (eV) | reaction energy (eV) | kind |
|---|---|---|---|
| BC(F)(C#C)C=C=NC(=C)F | 2.41 ± 0.03 | -0.08 ± 0.03 | [1,5] hydrogen shift |

CCC(=O)COC#N

| product | barrier (eV) | reaction energy (eV) | kind |
|---|---|---|---|
| CC/C(O)=C\OC#N | 2.89 ± 0.02 | 0.51 ± 0.02 | [1,3] hydrogen shift |
| C/C=C(/O)COC#N | 3.00 ± 0.02 | 0.42 ± 0.02 | [1,3] hydrogen shift |
| CCC(=O)CN=C=O | 3.03 ± 0.03 | -1.32 ± 0.02 | [1,3] shift of a group |
| CC1N[C]OCC1=O | 3.22 ± 0.03 | 0.74 ± 0.02 |  |
| CCc1coc(=N)o1 | 3.43 ± 0.02 | -0.54 ± 0.02 |  |
| CC1C(=N)OCC1=O | 3.48 ± 0.03 | -0.98 ± 0.02 |  |
| CCC=C=O.N=C=O | 3.57 ± 0.02 | -0.33 ± 0.02 | loss of isocyanic acid |

CN.COC(=O)C1CS1

| product | barrier (eV) | reaction energy (eV) | kind |
|---|---|---|---|
| CN[C@](O)(OC)[C@@H]1CS1 | 1.61 ± 0.03 | 0.04 ± 0.03 | addition |
| CNC(=O)C1CS1.CO | 1.67 ± 0.03 | -0.16 ± 0.03 |  |

CC#CC1CS1.Cl

| product | barrier (eV) | reaction energy (eV) | kind |
|---|---|---|---|
| C=C/C(=C\C)SCl | 1.54 ± 0.02 | -1.11 ± 0.02 |  |
| CC#CC(Cl)CS | 1.61 ± 0.02 | -0.64 ± 0.02 |  |
| C/C(Cl)=C\C1CS1 | 1.77 ± 0.02 | -1.33 ± 0.02 | addition |
| C/C=C(/Cl)C1CS1 | 1.82 ± 0.02 | -1.18 ± 0.02 | addition |